Computed reactions and their energies (gas phase, electronic energies; reactants and products apart; closed-shell steps only)

reaction, reaction energy (kJ/mol)
OC1=CC/1=N\P>>O=C=C[C]NP  -29 ± 2
C=C(C)C(=C)OCl>>C=C(C)C(=O)CCl  -214 ± 2
C=C(C)C(=C)OCl>>CC1(CCl)CC1=O  -123 ± 2
C=C(C)C(=C)OCl>>CC1=C(OCl)CC1  33 ± 2
COC(C)=S.NC(N)O>>CO[C@](C)(S)N[C@H](N)O  -1 ± 3
COC(C)=S.NC(N)O>>CC(=S)NC(N)O.CO  -5 ± 3
COC(C)=S.NC(N)O>>CC(=S)OC(N)N.CO  14 ± 3
C=C(CC(C)C)C(C)O>>C=C(C)C(C)O.C=CC  98 ± 2
C=C(CC(C)C)C(C)O>>CC(C)C[C@]1(C)O[C@@H]1C  25 ± 2
C=C(CC(C)C)C(C)O>>CC(=O)C(C)CC(C)C  -64 ± 2
C=C(CC(C)C)C(C)O>>C=CCC(C)C.CC=O  63 ± 2
CC/C(C)=C(/C)CCN>>C=C(C)C(C)CC.C=N  92 ± 3
CC/C(C)=C(/C)CCN>>C.C=C(C)/C(C)=C\CN  79 ± 3
N=C1CN[C@H](O)[C@H](Cl)C1=S>>N=C(CNC=O)/C(S)=C/Cl  -34 ± 3
N=C1CN[C@H](O)[C@H](Cl)C1=S>>N=C1CNC(O)S/C1=C/Cl  27 ± 3
N=C1CN[C@H](O)[C@H](Cl)C1=S>>N=C(CN)C(=S)C(Cl)C=O  40 ± 3
N=C1CN[C@H](O)[C@H](Cl)C1=S>>N=C1CN=CC(Cl)C1=S.O  52 ± 3
N=C1CN[C@H](O)[C@H](Cl)C1=S>>N=C1CN2[C@H](O)[C@H](Cl)[C@]12S  139 ± 3
N=C1CN[C@H](O)[C@H](Cl)C1=S>>Cl.[NH2+]=C1CNC(=O)C=C1[S-]  -28 ± 3
N=C1CN[C@H](O)[C@H](Cl)C1=S>>N[C@]12CN1[C@H](O)[C@H](Cl)C2=S  74 ± 3